Easiest reactions found, calculated (gas phase, no zero-point energy; products apart, ions in contact; closed-shell steps only)

{"reactant": "C=C1ON(C)CC(Cl)=C1CC", "reactions_kcal_mol": [{"product": "C=NC/C(Cl)=C(/CC)C(C)=O", "barrier": 32, "reaction_energy": -28, "error": 1}, {"product": "C=NC/C(Cl)=C(/CC)C(=C)O", "barrier": 58, "reaction_energy": -21, "error": 1}, {"product": "C=NOC(=C)C(CC)C(=C)Cl", "barrier": 66, "reaction_energy": 13, "error": 1}]}

{"reactant": "C/C(F)=C(\\C=C\\N)CS", "reactions_kcal_mol": [{"product": "C/C(F)=C1/CSC(N)C1", "barrier": 44, "reaction_energy": -14, "error": 1}, {"product": "C[C@H](F)[C@@]1(/C=C/N)CS1", "barrier": 52, "reaction_energy": 1, "error": 2}, {"product": "C=S.CC(F)=C=CCN", "barrier": 65, "reaction_energy": 51, "error": 1}, {"product": "C=C(F)C(=C)/C=C/N.S", "barrier": 65, "reaction_energy": 22, "error": 1, "type": "loss of hydrogen sulfide"}, {"product": "C/C(F)=C(/CS)CC=N", "barrier": 66, "reaction_energy": 1, "error": 1, "type": "[1,3] hydrogen shift"}, {"product": "C=C=C(/C=C/N)CS.F", "barrier": 71, "reaction_energy": 28, "error": 1, "type": "loss of hydrogen fluoride"}]}

{"reactant": "N/C=C(\\CN)CBr", "reactions_kcal_mol": [{"product": "N=CC(CN)CBr", "barrier": 73, "reaction_energy": 3, "error": 1, "type": "[1,3] hydrogen shift"}]}

{"reactant": "C=NC(=C=O)C1CCCN1", "reactions_kcal_mol": [{"product": "C[N-]C(=C=O)C1=[NH+]CCC1", "barrier": 53, "reaction_energy": 20, "error": 2, "type": "[1,4] hydrogen shift"}, {"product": "C=NC1=C(O)N2CCCC12", "barrier": 59, "reaction_energy": 5, "error": 1}, {"product": "C1=CNCC1.CN=C=C=O", "barrier": 67, "reaction_energy": 46, "error": 1}, {"product": "C=N.O=C=C=C1CCCN1", "barrier": 83, "reaction_energy": 13, "error": 1}]}

{"reactant": "C=C=C=C1CN=CC1(C)Cl", "reactions_kcal_mol": [{"product": "C=C=C=C1C=NC=C1C.Cl", "barrier": 42, "reaction_energy": 10, "error": 1, "type": "loss of hydrogen chloride"}, {"product": "CC#CC1=CN=CC1(C)Cl", "barrier": 62, "reaction_energy": -13, "error": 1, "type": "[1,5] hydrogen shift"}, {"product": "C=C=C=C1[CH-][NH+]=CC1(C)Cl", "barrier": 67, "reaction_energy": 23, "error": 2, "type": "[1,2] hydrogen shift"}, {"product": "CC#C[C@]12CN=C[C@@]1(Cl)C2", "barrier": 77, "reaction_energy": -1, "error": 1}, {"product": "C=C=CC1=CN=CC1(C)Cl", "barrier": 77, "reaction_energy": -10, "error": 1, "type": "[1,3] hydrogen shift"}]}

{"reactant": "C=C=C1C[C@H](N)[C@@H](C)O1", "reactions_kcal_mol": [{"product": "C=CC(=O)CC(N)C=C", "barrier": 52, "reaction_energy": -13, "error": 1}, {"product": "C=C=C(O)CC(N)C=C", "barrier": 69, "reaction_energy": 11, "error": 1}, {"product": "C=C[C-]1CC(N)C(C)=[O+]1", "barrier": 72, "reaction_energy": 22, "error": 2, "type": "[1,4] hydrogen shift"}, {"product": "C=C=C(C)OC(C)C=N", "barrier": 100, "reaction_energy": 12, "error": 1}]}

{"reactant": "NOOC(F)C(O)(O)O", "reactions_kcal_mol": [{"product": "O=CC(O)(O)O.[F-].[NH2+]=O", "barrier": 19, "reaction_energy": 2, "error": 1}, {"product": "NOOC(F)C(=O)O.O", "barrier": 44, "reaction_energy": 5, "error": 1, "type": "loss of water"}]}

{"reactant": "CSSC(C)(C)CO", "reactions_kcal_mol": [{"product": "CC(C)=CO.CSS", "barrier": 59, "reaction_energy": 22, "error": 1}, {"product": "CSSCC(C)(C)O", "barrier": 69, "reaction_energy": -3, "error": 1}, {"product": "C=S.CC(C)(S)CO", "barrier": 71, "reaction_energy": 33, "error": 1}, {"product": "C.CC1(CO)CS1=S", "barrier": 80, "reaction_energy": 29, "error": 2, "type": "loss of methane"}, {"product": "CSC(C)(CO)SC", "barrier": 90, "reaction_energy": 10, "error": 1}, {"product": "C=O.CSSC(C)C", "barrier": 95, "reaction_energy": 21, "error": 1, "type": "loss of formaldehyde"}]}

{"reactant": "C=C(CF)/C(C)=C/C=N", "reactions_kcal_mol": [{"product": "C=C(/C=C\\N)C(=C)CF", "barrier": 33, "reaction_energy": 3, "error": 1, "type": "[1,5] hydrogen shift"}, {"product": "CC1=C(CF)CC1C=N", "barrier": 43, "reaction_energy": 9, "error": 1, "type": "ring closure (ring of 4)"}, {"product": "C=C1[C@H](F)[C@@]1(C)/C=C\\N", "barrier": 72, "reaction_energy": 25, "error": 1}]}

{"reactant": "C/C([O-])=C/C(=O)C[N+](=O)[O-]", "reactions_kcal_mol": [{"product": "CC1=CC(=O)CO1.O=N[O-]", "barrier": 34, "reaction_energy": 12, "error": 1}, {"product": "CC(=O)C([O-])C(=O)CN=O", "barrier": 49, "reaction_energy": 20, "error": 1, "type": "[1,4] shift of a group"}, {"product": "C=C([O-])C(C(C)=O)[N+](=O)[O-]", "barrier": 60, "reaction_energy": 20, "error": 1, "type": "[1,3] shift of a group"}]}

{"reactant": "C=C(N)N1NC1N", "reactions_kcal_mol": [{"product": "C/C(N)=N\\NC=N", "barrier": 22, "reaction_energy": -28, "error": 1}, {"product": "C=C(N)[N-]NC=[NH2+]", "barrier": 26, "reaction_energy": -4, "error": 1, "type": "ring opening"}, {"product": "C/C(N)=N\\C(=N)N", "barrier": 36, "reaction_energy": -58, "error": 2}, {"product": "C=C(N)N([NH-])C=[NH2+]", "barrier": 38, "reaction_energy": 5, "error": 1, "type": "ring opening"}, {"product": "C=C(N)NNC=N", "barrier": 52, "reaction_energy": -15, "error": 1}]}

{"reactant": "CSN(C)/C(C=O)=C\\O", "reactions_kcal_mol": [{"product": "CN=C(C=O)C=O.CS", "barrier": 41, "reaction_energy": 15, "error": 1, "type": "loss of methanethiol"}, {"product": "C/N=C(/C=O)CO.C=S", "barrier": 52, "reaction_energy": 27, "error": 1}, {"product": "C=S.CN/C(C=O)=C\\O", "barrier": 63, "reaction_energy": 17, "error": 1}, {"product": "C.CSN=C(C=O)C=O", "barrier": 77, "reaction_energy": 13, "error": 2, "type": "loss of methane"}]}